Calculated reactions, lowest barriers found (electronic energies, gas phase; reactants and products apart; closed-shell steps only)

Reactions of C[C@]1(F)C[C@@H](Cl)CCO1

| product | barrier (kcal/mol) | reaction energy (kcal/mol) | kind |
|---|---|---|---|
| CC1(F)CC=CCO1.Cl | 59.8 ± 0.6 | +18.3 ± 0.6 | loss of hydrogen chloride |
| CC1(F)C=CCCO1.Cl | 63.0 ± 0.6 | +18.6 ± 0.6 | loss of hydrogen chloride |
| CC(=O)CC(Cl)CCF | 76.3 ± 0.6 | +7.0 ± 0.7 |  |
| C=C(F)CC(Cl)CCO | 77.8 ± 0.6 | +22.4 ± 0.6 |  |
| C=C[C@H](Cl)C[C@@](C)(O)F | 81.0 ± 0.6 | +11.7 ± 0.6 |  |
| C/C(F)=C/C(Cl)CCO | 83.8 ± 0.7 | +21.8 ± 0.6 |  |
| C[C@H](F)C[C@@H](Cl)CC=O | 97.9 ± 2.1 | +11.6 ± 0.6 |  |
| C=C(F)OCCC(C)Cl | 114.2 ± 0.6 | +25.6 ± 0.6 |  |

Reactions of CC12O[S+]1[C-]2CF.C[C-]1[S+]2OC12C

| product | barrier (kcal/mol) | reaction energy (kcal/mol) | kind |
|---|---|---|---|
| C[C@H]1OS[C@]1(C)[C@@]1(C)OS/C1=C/F | 42.9 ± 0.9 | -14.2 ± 0.9 |  |